Hydrogen shift, calculated (electronic energies, gas phase; closed-shell steps only; ±0.7 kcal/mol)

reaction energy in kcal/mol
CC(=O)/C=C(/[O-])Cc1cccs1>>CC(=O)CC(=O)Cc1c[c-]cs1  45
COCC1CC(N)=CS1>>COCC1C=C(N)[CH-][SH+]1  53
NC(=O)CSCc1ccc(N)cc1>>N=C1C=CC(CSCC(N)=O)=CC1  30
CC1=C(Cl)C(C)CO1>>CC1=[O+][CH-][C@@H](C)[C@H]1Cl  44
CCC1=C2CC2(C)CNC1=O>>CCC1=C([O-])[NH+]=C[C@@]2(C)C[C@H]12  54
Nc1ccc(C2C=C2)cc1>>N=C1C=CC(C2C=C2)=CC1  28